Calculated reactions, lowest barriers found (gas phase, electronic energies; relative to separate molecules; products apart, ions in contact; closed-shell steps only; from a machine-learned potential)

**C/C=C(\N)N=S.C=CC(S)=C=O**
* C[C@@H]1C[C@H](C(S)=C=O)SN=C1N, barrier -1.7 ± 2.2 kcal/mol, ΔE -60.8 ± 2.2 kcal/mol  ([4+2] cycloaddition)
* C[C@@H]1C(N)=NSC[C@H]1C(S)=C=O, barrier 2.4 ± 2.2 kcal/mol, ΔE -61.5 ± 2.2 kcal/mol  ([4+2] cycloaddition)
* C=CC(=[SH+])C(=O)C(C)/C(N)=N\[S-], barrier 15.9 ± 2.2 kcal/mol, ΔE -28.6 ± 2.2 kcal/mol  (addition)
* C=C(C(S)=C=O)C(C)/C(N)=N\S, barrier 16.9 ± 2.2 kcal/mol, ΔE -44.6 ± 2.2 kcal/mol  (addition)
**C/N=C(\C)NS**
* CN/C(C)=N/S, barrier 39.4 ± 0.4 kcal/mol, ΔE -5.4 ± 0.4 kcal/mol  ([1,3] hydrogen shift)
* C.CN=C=NS, barrier 91.6 ± 0.5 kcal/mol, ΔE 21.0 ± 0.4 kcal/mol  (loss of methane)
**CC(=N)C(=C=S)CC(C)P**
* CC(=N)[C@@]12C[C@@H](C)P[C@@H]1S2, barrier 37.2 ± 0.7 kcal/mol, ΔE -24.1 ± 0.7 kcal/mol
* CC(=N)[C@@]1(C=S)C[C@@H](C)P1, barrier 37.3 ± 0.7 kcal/mol, ΔE -1.9 ± 0.7 kcal/mol
* C/C(N)=C1\CC(C)PC1=S, barrier 50.2 ± 2.1 kcal/mol, ΔE -32.6 ± 0.7 kcal/mol
* CC(=N)/C(C=S)=C/C(C)P, barrier 62.0 ± 0.7 kcal/mol, ΔE 1.5 ± 0.7 kcal/mol  ([1,3] hydrogen shift)
**[CH2+]/C=C/C(C)C**
* C=CC[C+](C)C, barrier 3.9 ± 0.3 kcal/mol, ΔE -4.0 ± 0.3 kcal/mol  ([1,2] hydrogen shift)
* [CH2+]C1[C@@H](C)[C@@H]1C, barrier 13.2 ± 0.2 kcal/mol, ΔE -0.4 ± 0.3 kcal/mol
* [CH2+]/C=C/CCC, barrier 18.1 ± 0.3 kcal/mol, ΔE 1.7 ± 0.2 kcal/mol
* C=CCC[CH+]C, barrier 18.9 ± 0.3 kcal/mol, ΔE 10.7 ± 0.3 kcal/mol
**C[C@@H](F)[C@@H](N)ON**
* CC(F)C=N.NO, barrier 60.5 ± 0.5 kcal/mol, ΔE 19.5 ± 0.5 kcal/mol
* C=CC(N)ON.F, barrier 66.5 ± 0.5 kcal/mol, ΔE 16.7 ± 0.5 kcal/mol  (loss of hydrogen fluoride)
* C/C(F)=C\N.NO, barrier 66.5 ± 0.5 kcal/mol, ΔE 22.7 ± 0.5 kcal/mol
* C/C=C(\N)ON.F, barrier 69.7 ± 0.5 kcal/mol, ΔE 14.3 ± 0.5 kcal/mol  (loss of hydrogen fluoride)
**CNC(O)OC(C)=N**
* C/N=C\O.CC(N)=O, barrier 21.0 ± 0.6 kcal/mol, ΔE 2.6 ± 0.6 kcal/mol
* CC(=N)O.CNC=O, barrier 23.7 ± 0.6 kcal/mol, ΔE -1.8 ± 0.6 kcal/mol
* CC(=N)OC=O.CN, barrier 37.8 ± 0.6 kcal/mol, ΔE 13.1 ± 0.6 kcal/mol  (loss of methylamine)
**NC/C=C(\N)C(S)CO**
* C=O.NCC/C(N)=C/S, barrier 36.1 ± 0.6 kcal/mol, ΔE 18.9 ± 0.6 kcal/mol  (loss of formaldehyde)
* NC/C=C(N)/C=C/O.S, barrier 67.7 ± 2.1 kcal/mol, ΔE 17.2 ± 0.6 kcal/mol  (loss of hydrogen sulfide)
* N/C=C/C(N)=C\CO.S, barrier 71.7 ± 0.7 kcal/mol, ΔE 16.6 ± 0.6 kcal/mol  (loss of hydrogen sulfide)
* CO.NC/C=C(\N)C=S, barrier 75.8 ± 2.1 kcal/mol, ΔE 19.2 ± 0.6 kcal/mol  (loss of methanol)
* C=O.NC/C=C(\N)CS, barrier 91.8 ± 0.6 kcal/mol, ΔE 22.4 ± 0.6 kcal/mol  (loss of formaldehyde)
**CC(C)=C=NC(C)([SiH3])Cl**
* CC(C)=C=NC(C)[SiH2]Cl, barrier 26.8 ± 0.6 kcal/mol, ΔE -34.7 ± 0.6 kcal/mol
* C=C([SiH3])Cl.CC(C)C#N, barrier 36.3 ± 0.7 kcal/mol, ΔE -5.1 ± 0.6 kcal/mol
* C=C([SiH3])N=C=C(C)C.Cl, barrier 40.5 ± 0.6 kcal/mol, ΔE 19.8 ± 0.6 kcal/mol  (loss of hydrogen chloride)
**CSN(C)S.C[C@@H]1PO[C@H]1O**
* CS[NH+](C)[S-].C[C@@H]1PO[C@H]1O, barrier 22.1 ± 0.8 kcal/mol, ΔE 12.9 ± 0.8 kcal/mol  (hydrogen shift, carried by another molecule)
**C/C=C1/BNCC=N1**
* C=CC1=[BH-]NCC=[NH+]1, barrier 47.4 ± 0.6 kcal/mol, ΔE 23.3 ± 0.6 kcal/mol  ([1,4] hydrogen shift)
* C/C=C1/BNC2CN12, barrier 62.9 ± 2.1 kcal/mol, ΔE 21.2 ± 0.6 kcal/mol
* B=NCCN=C=CC, barrier 93.8 ± 0.6 kcal/mol, ΔE 41.8 ± 0.6 kcal/mol
**CC1=C(N=S)N(C)O1.CNCOC=N**
* C=C1ON(C)/C1=N/[S-].CNCOC=[NH2+], barrier 22.0 ± 2.2 kcal/mol, ΔE 3.4 ± 2.2 kcal/mol  (hydrogen transfer between molecules)
**CCC1NC1=S.SCOC1=CC1**
* CCC1N=C1SC1(OCS)CC1, barrier 13.7 ± 0.9 kcal/mol, ΔE -44.2 ± 0.8 kcal/mol  (addition)
* CC[C@@H]1C(=S)N1[C@@H]1C[C@H]1OCS, barrier 65.0 ± 0.9 kcal/mol, ΔE -47.1 ± 0.8 kcal/mol  (addition)